Calculated relative energies of isomers, eV (gas phase, no zero-point energy; best shapes found; ±0.03 eV)

isomer,energy
N#CC(F)(Cl)CC1=NC1,0.00
F/C(Cl)=C/N=C1\C=NC1,0.23
F/C(Cl)=C\N=C1/C=NC1,0.25
C=NC(=C)N=C=C(F)Cl,0.82
C=NC[C]N=C=C(F)Cl,1.99
FC(Cl)=C=NC12CN1C2,2.00